Computed activation energies (gas phase, no zero-point energy; relative to separate molecules; machine-learned potential, ±3 kJ/mol)

Reactions of C/C(N)=N\CO.C1=C2CN2O1

| product | barrier (kJ/mol) | kind |
|---|---|---|
| C[C@](N)(/N=C/O)[C@@H]1ON2C[C@@H]12 | 70 | addition |

Reactions of C=CSF.FC1=CCNC1

| product | barrier (kJ/mol) | kind |
|---|---|---|
| F[S+]1[CH-]CC2(F)CNCC12 | 118 | [3+2] cycloaddition |
| C[C@H](SF)[C@]1(F)C=CNC1 | 129 | addition |
| FSCCC1CNC=C1F | 132 | addition |
| FSCCC1(F)C=CNC1 | 133 | addition |